Computed reactant, transition state and product (gas phase, no zero-point energy; ±0.5 kcal/mol)

CNC1=C(OC)C1 → C=C([C]NC)OC (ring opening)

Start (Å)
C 2.6 -1.0 0.4
N 2.0 0.1 -0.2
C 0.6 0.1 0.0
C -0.6 0.5 -0.3
O -1.4 1.2 -1.1
C -2.8 0.8 -1.0
C -0.4 0.1 1.1
H 2.4 -2.0 -0.1
H 2.4 -1.1 1.5
H 3.7 -0.9 0.3
H 2.2 0.3 -1.1
H -3.1 0.8 0.1
H -3.4 1.6 -1.5
H -2.9 -0.2 -1.4
H -0.8 -0.9 1.5
H -0.4 0.8 1.9

Saddle point (Å), 14.9 kcal/mol above the start
C 2.9 -0.7 0.4
N 1.8 -0.0 -0.1
C 0.5 -0.5 0.1
C -0.7 -0.0 -0.2
O -1.2 0.9 -1.0
C -2.6 1.0 -1.1
C -1.0 -0.4 1.1
H 2.7 -1.8 0.5
H 3.3 -0.4 1.4
H 3.8 -0.6 -0.3
H 1.9 0.9 -0.4
H -3.0 1.1 -0.1
H -2.8 1.9 -1.6
H -3.0 0.1 -1.6
H -1.2 -1.4 1.5
H -1.4 0.4 1.8

Product (Å), -14.1 kcal/mol from the start
C 2.9 -0.8 -0.3
N 1.5 -0.3 -0.2
C 0.6 -1.0 0.4
C -0.7 -0.3 0.4
O -0.7 0.9 -0.3
C -1.9 1.6 -0.3
C -1.8 -0.9 0.9
H 3.0 -1.7 0.2
H 3.6 -0.1 0.2
H 3.2 -0.9 -1.4
H 1.3 0.6 -0.6
H -2.3 1.8 0.7
H -1.8 2.5 -0.9
H -2.7 1.0 -0.9
H -1.6 -1.8 1.4
H -2.7 -0.4 1.0

Changing bonds at start, saddle and product (Å; atoms numbered as listed): C3-C7 1.52, 1.92, 2.43